Isomers, calculated energies in kcal/mol (gas phase, no zero-point energy; best shapes found; ±0.6 kcal/mol)

| isomer | energy |
|---|---|
| CCCC(Br)C(N)=O | 0.0 |
| CCCC(Br)C(=N)O | 12.1 |
| CCC/C(Br)=C(\N)O | 21.2 |